Lowest calculated barriers found (gas phase, electronic energies; reactants and products apart; from a machine-learned potential)

C[C@H]1CO[C@H](Cl)[C@@H](N)S1
* CC1COC=C(N)S1.Cl, energy change +15.5 ± 0.6 kcal/mol   Ea = 41.1 ± 0.6 kcal/mol
* C[C@H](S)CO[C@H](Cl)C=N, energy change +15.0 ± 0.6 kcal/mol   Ea = 63.9 ± 0.6 kcal/mol
* C[C@H]1CO[C-](Cl)[C@@H]([NH3+])S1, energy change +64.7 ± 0.6 kcal/mol   Ea = 67.3 ± 0.6 kcal/mol
* C[C@@H](CCl)S[C@H](N)C=O, energy change +4.3 ± 0.6 kcal/mol   Ea = 69.5 ± 0.6 kcal/mol
* C/C=C/O[C@H](Cl)[C@@H](N)S, energy change +20.1 ± 0.6 kcal/mol   Ea = 78.3 ± 2.1 kcal/mol
* CC(CO)S/C(N)=C/Cl, energy change +6.3 ± 0.6 kcal/mol   Ea = 82.7 ± 0.6 kcal/mol
* CC(COCCl)SC=N, energy change +15.6 ± 0.7 kcal/mol   Ea = 106.4 ± 0.7 kcal/mol

C=C(F)BNO.CCCP(C)O
* CCCP(C)OB(NO)C(C)F, energy change -53.2 ± 0.8 kcal/mol   Ea = 36.0 ± 0.8 kcal/mol
* CCCP(C)OCC(F)BNO, energy change -7.9 ± 0.8 kcal/mol   Ea = 63.2 ± 0.8 kcal/mol

CC1=C(C(C)(N)F)CN=C=C1
* C=C(/C(C)=C\C#N)C(C)(N)F, energy change -46.3 ± 0.8 kcal/mol   Ea = 15.5 ± 0.8 kcal/mol
* C=C(CC#N)C(=C)C(C)(N)F, energy change -41.5 ± 0.8 kcal/mol   Ea = 77.5 ± 2.1 kcal/mol

S=C=C=CCl.SC=C=C1CC1
* SC1SC(=C=CCl)C1=C1CC1, energy change -39.7 ± 0.8 kcal/mol   Ea = 14.6 ± 0.8 kcal/mol
* S/C=C1\C(=C=CCl)SC12CC2, energy change -49.9 ± 0.8 kcal/mol   Ea = 17.0 ± 0.8 kcal/mol